Calculated reaction path (gas phase, no zero-point energy; machine-learned potential, ±0.6 kcal/mol)

CC[C@@](Cl)(C[C@@H](C)S)OC → C/C=C(/CC(C)S)OC.Cl (loss of hydrogen chloride)

25
reactant, positions in Å
C -0.0 1.6 -2.6
C -0.2 0.4 -1.6
C 0.2 0.8 -0.2
Cl -1.1 2.0 0.4
C 0.1 -0.5 0.7
C -0.9 -1.6 0.5
C -0.5 -2.8 1.4
S -2.6 -1.2 0.6
O 1.4 1.4 -0.2
C 2.0 1.7 1.0
H -0.7 2.4 -2.3
H 1.0 2.0 -2.6
H -0.3 1.3 -3.6
H 0.5 -0.4 -1.9
H -1.2 0.0 -1.6
H 1.1 -0.9 0.7
H 0.0 -0.1 1.8
H -0.7 -1.9 -0.6
H 0.5 -3.1 1.3
H -1.2 -3.6 1.3
H -0.7 -2.4 2.5
H -2.5 0.0 1.2
H 1.3 2.3 1.6
H 2.3 0.8 1.6
H 2.8 2.3 0.8

25
transition state, 29.8 kcal/mol above the reactant
C 0.0 1.5 -2.7
C -0.3 0.5 -1.6
C 0.5 0.5 -0.4
Cl -1.9 2.1 0.5
C 0.3 -0.5 0.7
C -0.5 -1.8 0.4
C -0.1 -2.9 1.4
S -2.3 -1.6 0.3
O 1.2 1.5 -0.2
C 1.6 1.9 1.2
H 0.3 2.5 -2.3
H 0.9 1.1 -3.2
H -0.8 1.6 -3.3
H -0.7 -0.4 -1.8
H -1.1 1.1 -0.9
H 1.3 -0.8 1.0
H -0.2 -0.0 1.6
H -0.1 -2.2 -0.6
H 0.9 -3.1 1.4
H -0.7 -3.8 1.2
H -0.4 -2.5 2.4
H -2.3 -0.2 0.5
H 0.7 2.1 1.7
H 2.2 1.1 1.7
H 2.2 2.8 1.0

25
product, +13.4 kcal/mol relative to the reactant
C 0.1 1.5 -2.6
C -0.0 0.4 -1.6
C 0.5 0.5 -0.3
Cl -2.2 2.7 0.0
C 0.4 -0.6 0.7
C -0.4 -1.9 0.3
C -0.0 -3.0 1.2
S -2.2 -1.6 0.5
O 1.3 1.6 0.0
C 1.3 1.9 1.4
H 0.6 2.4 -2.1
H 0.8 1.2 -3.4
H -0.8 1.8 -3.0
H -0.6 -0.5 -1.8
H -1.4 1.8 -0.4
H 1.5 -1.0 0.9
H 0.1 -0.3 1.6
H -0.1 -2.2 -0.7
H 1.0 -3.3 1.1
H -0.6 -3.9 1.0
H -0.2 -2.8 2.3
H -2.2 -0.5 -0.2
H 0.3 2.1 1.8
H 1.8 1.2 2.0
H 1.9 2.9 1.4

Bond lengths, start to saddle to product (Å; atoms in order): C2–H15 1.09, 1.22, 2.23; C3–Cl4 1.85, 3.02, 3.53; Cl4–H15 2.85, 1.88, 1.29


C[C@](S)(/C=C/N)[C@H](N)O → CC(S)(C=O)/C=C/N.N (loss of ammonia)

21
reactant, positions in Å
C -1.2 1.4 -0.7
C -0.2 0.3 -0.7
S 0.2 -0.2 -2.5
C -0.7 -0.9 0.1
C -0.0 -1.7 0.9
N -0.6 -2.7 1.6
C 1.2 0.8 -0.2
N 1.0 1.4 1.1
O 1.8 1.7 -1.1
H -2.1 1.1 -1.2
H -0.8 2.3 -1.4
H -1.4 1.8 0.3
H -0.8 -1.2 -2.5
H -1.8 -1.0 -0.1
H 1.0 -1.5 1.0
H 0.0 -3.5 1.8
H -1.5 -3.0 1.3
H 1.9 -0.1 -0.3
H 2.0 1.5 1.5
H 0.5 0.8 1.7
H 1.3 2.6 -0.9

21
transition state, 40.8 kcal/mol above the reactant
C -1.3 1.3 -0.9
C -0.2 0.2 -0.8
S 0.1 -0.4 -2.5
C -0.7 -0.9 0.1
C 0.1 -1.6 0.9
N -0.4 -2.6 1.8
C 1.2 0.8 -0.4
N 1.1 1.5 1.0
O 1.6 1.9 -1.1
H -2.2 0.9 -1.3
H -0.9 2.1 -1.5
H -1.5 1.7 0.1
H -0.7 -1.4 -2.4
H -1.7 -1.1 0.0
H 1.1 -1.5 0.9
H 0.2 -3.4 1.9
H -1.3 -2.9 1.5
H 1.9 0.0 -0.4
H 1.8 1.2 1.6
H 0.2 1.4 1.4
H 1.3 2.4 0.2

21
product, +1.9 kcal/mol relative to the reactant
C -1.2 1.4 -1.6
C -0.4 0.2 -1.3
S -0.1 -0.6 -3.0
C -1.0 -0.8 -0.4
C -0.6 -1.1 0.8
N -1.3 -1.9 1.7
C 1.0 0.6 -0.9
N 2.0 0.8 2.3
O 1.4 1.7 -0.7
H -2.2 1.1 -1.9
H -0.8 2.1 -2.3
H -1.3 2.0 -0.7
H 0.4 -1.7 -2.5
H -1.9 -1.3 -0.8
H 0.3 -0.6 1.2
H -0.6 -2.3 2.4
H -1.9 -2.6 1.3
H 1.7 -0.3 -0.7
H 2.8 0.7 2.9
H 1.4 1.4 2.8
H 2.3 1.3 1.5

Bond lengths, start to saddle to product (Å; atoms in order): C7–N8 1.45, 1.55, 3.31; O9–H21 0.96, 1.40, 2.34; N8–H21 2.32, 1.19, 1.01


CC#CC(=O)/C=C\C → C=C/C=C(\O)C#CC ([1,5] hydrogen shift)

16
reactant, positions in Å
C -0.5 2.8 -2.7
C -0.5 1.8 -1.7
C -0.5 0.9 -0.9
C -0.5 -0.1 0.2
O -1.5 -0.7 0.5
C 0.8 -0.4 0.8
C 1.1 -1.4 1.6
C 0.1 -2.5 2.0
H -0.2 2.4 -3.7
H 0.1 3.6 -2.5
H -1.6 3.2 -2.9
H 1.6 0.3 0.6
H 2.1 -1.5 2.0
H -0.5 -2.2 2.9
H 0.7 -3.4 2.3
H -0.6 -2.7 1.2

16
transition state, 31.7 kcal/mol above the reactant
C -0.7 2.6 -2.7
C -0.5 1.6 -1.7
C -0.4 0.8 -0.8
C -0.3 -0.1 0.3
O -1.2 -1.0 0.4
C 0.9 -0.2 1.0
C 1.2 -1.4 1.7
C 0.2 -2.3 2.1
H -0.4 2.2 -3.7
H -0.1 3.5 -2.5
H -1.7 2.9 -2.8
H 1.7 0.4 0.7
H 2.2 -1.7 1.7
H -0.6 -1.9 2.7
H 0.5 -3.3 2.3
H -0.7 -1.9 1.0

16
product, +7.7 kcal/mol relative to the reactant
C -0.8 2.9 -2.5
C -0.6 1.7 -1.6
C -0.4 0.8 -0.9
C -0.2 -0.3 0.0
O -1.3 -1.2 0.1
C 1.0 -0.5 0.7
C 1.3 -1.6 1.6
C 0.4 -2.2 2.4
H -0.5 2.6 -3.5
H -0.2 3.7 -2.2
H -1.8 3.2 -2.5
H 1.8 0.2 0.5
H 2.3 -2.0 1.5
H -0.6 -1.9 2.5
H 0.7 -3.1 3.0
H -1.0 -1.9 0.6

Bond lengths, start to saddle to product (Å; atoms in order): C8–H16 1.09, 1.37, 2.31; O5–H16 2.39, 1.26, 0.96